[1,3] hydrogen shift, calculated reaction energy (gas phase, electronic energies; closed-shell steps only; machine-learned potential)

reaction energy in kJ/mol
CC1(C)CC(=S)C[SiH2]1 → CC1(C)C=C(S)C[SiH2]1: 5 ± 2
C=NC(O)O/C(N)=N/C → C=NC(O)[OH+]C(=N)[N-]C: 203 ± 3
CC(=O)C(=S)SC(C)OCO → C=C(O)C(=S)SC(C)OCO: 48 ± 3
CC1CC=C(N)[SiH2]1 → CC1CCC(=N)[SiH2]1: 12 ± 2
C=C1NCC(Br)(CN=C=O)S1 → CC1=NCC(Br)(CN=C=O)S1: -55 ± 3
CO[C@@](O)(C(O)=S)[C@@H](C)C=O → CO[C@@](O)(C(=O)S)[C@@H](C)C=O: -20 ± 3
C/C(=C\Br)NC(C)N → C/C(CBr)=N\C(C)N: -17 ± 2
O=C=C=C1CC(F)N1 → O=C=CC1=CC(F)N1: 20 ± 2
C=C(O)OC(C)(Br)CC → CCC(C)(Br)OC(C)=O: -102 ± 3
O=C=C=C1CC(F)N1 → O=C=CC1=NC(F)C1: -26 ± 2
C=C(NC)N(S)S → C=C([N-]C)[NH+](S)S: 203 ± 2
CC1CSNC(=O)SC1 → CC1CSN=C(O)SC1: 45 ± 3
O=C(S)C(=O)CP → O=C(S)/C(O)=C/P: 20 ± 2
O=C=C1C(C2CC2)=NNC1S → [O+]#C[C@@H]1C(C2CC2)=NN[C@H]1[S-]: 164 ± 9
NC1=C(N)C(O)CN1 → [NH-]C1=C(N)C(O)C[NH2+]1: 148 ± 2
CC(=N)NCC(O)CCl → C/C(N)=N\CC(O)CCl: 11 ± 3
C=NC[SiH](C)C=O → C=NC/[Si](C)=C\O: 103 ± 2
C/C=N/C(F)/N=C/Cl → C=CNC(F)/N=C/Cl: 12 ± 2
CC(=C=CO)SN → C/C(=C/C=O)SN: -93 ± 2
CCC(C)(N)NNCS → CCC(C)(N)N[NH2+]C[S-]: 61 ± 3
CC/C(N)=C(/NC)NN → CCC(N)/C(=N/N)NC: -49 ± 3
C=C1CC(O)=C([SiH3])N1C → C=C1CC(=O)C([SiH3])N1C: -36 ± 3
CCC(=O)C(N)CC → CC/C(N)=C(\O)CC: 48 ± 2
COC(O)=C=CC(C)=N → COC(=O)/C=C/C(C)=N: -184 ± 3
C=CC1=NC(OC)CC1 → C=C=C1CCC(OC)N1: 93 ± 3